Computed activation energies (gas phase, electronic energies; relative to separate molecules; closed-shell steps only)

reaction, barrier (kcal/mol)
C=COC.N#CC1=CC1 >> COC(C)C1=C(C#N)C1  59 ± 1
C#N.O=C(O)C1=CC1 >> N=COC(=O)C1=CC1  23 ± 1
C1=C(c2cccs2)C1.S >> SC1C=CSC1=C1CC1  28 ± 2
C1=C(c2cccs2)C1.S >> SC1C=C(C2=CC2)SC1  46 ± 2
C1=C(c2cccs2)C1.S >> SC1C/C1=C1\CC=CS1  48 ± 1
C1=C(c2cccs2)C1.S >> S[C@H]1C[C@@H]1c1cccs1  49 ± 1
C1=C(c2cccs2)C1.S >> S[C@H]1C=C[C@H](C2=CC2)S1  50 ± 1
C1=C(c2cccs2)C1.S >> S[C@H]1C=CS[C@@H]1C1=CC1  54 ± 1
CC[C@H](CP)[C@@H](C)C[SiH3] >> C=C(CC)C(C)C[SiH3].P  71 ± 1
CC[C@H](CP)[C@@H](C)C[SiH3] >> C/C=C\[SiH3].CCCCP  103 ± 1
CC[C@H](CP)[C@@H](C)C[SiH3] >> C/C=C/[SiH3].CCCCP  105 ± 1
CC[C@H](CP)[C@@H](C)C[SiH3] >> C=CC(CC)CP.C[SiH3]  110 ± 1
CC(=O)C1=CC1.NO >> CC(O)(NO)C1=CC1  30 ± 1
CC(=O)C1=CC1.NO >> CC(O)(ON)C1=CC1  36 ± 1
CC(=O)C1=CC1.NO >> CC(=O)[C@H]1C[C@@H]1ON  36 ± 1
C#[N+][O-].SC1=CC1 >> S[C@]12C=NO[C@H]1C2  11 ± 1
C#[N+][O-].SC1=CC1 >> C=[N+]([O-])C1CC1=S  27 ± 1
C#[N+][O-].SC1=CC1 >> C#N.C=C(S)C=O  37 ± 1
C#[N+][O-].SC1=CC1 >> C=[N+]([O-])C1C=C1S  38 ± 1
CN(C)C.O=CC1=CC1 >> C=C/C(=C\[O-])[N+](C)(C)C  28 ± 1
CN(C)C.O=CC1=CC1 >> CN(C)CC1C/C1=C/O  52 ± 1
CN(C)C.O=CC1=CC1 >> CN(C)CC1C/C1=C\O  78 ± 1
C=CC1(C=C)C(C)CN1C >> C=CC(C=C)(N=C)C(C)C  68 ± 2
C=CC1(C=C)C(C)CN1C >> C#C.C/C=C1/C(C)CN1C  73 ± 1
CCO.OCCC1=CC1 >> CCOC1(CCO)CC1  44 ± 1
CN1N=COCO1 >> C/N=N/C=O.C=O  21 ± 1
C=C/C=C/OC.NCC1=CC1 >> CO[C@H]1C=CC[C@@H]2C[C@@]21CN  14 ± 1
C=C/C=C/OC.NCC1=CC1 >> CO[C@H]1C=CC[C@]2(CN)C[C@H]12  17 ± 1
C=C/C=C/OC.NCC1=CC1 >> C/C=C\[C@H](OC)[C@@H]1C=C1CN  55 ± 2
C=C/C=C/OC.NCC1=CC1 >> COC/C=C\CC1C=C1CN  59 ± 1
Br.C1=C(c2cccs2)C1 >> BrC1(C2=CC2)C=CCS1  28 ± 1
Br.C1=C(c2cccs2)C1 >> BrC1C=C(C2=CC2)SC1  29 ± 1
Br.C1=C(c2cccs2)C1 >> BrC1(C2=CC2)CC=CS1  32 ± 1
Br.C1=C(c2cccs2)C1 >> Br[C@H]1C=C[C@H](C2=CC2)S1  34 ± 1
Br.C1=C(c2cccs2)C1 >> BrC1CC=C(C2=CC2)S1  35 ± 1
Br.C1=C(c2cccs2)C1 >> Br[C@H]1C[C@@H]1c1cccs1  35 ± 1